Lowest calculated barriers found (electronic energies, gas phase; products apart, ions in contact; closed-shell steps only)

O=C(O)[C@@H]1CC[C@H]2C[C@@H]1O2
→ C=CCCC(C=O)C(=O)O: energy change 1.3 ± 0.4 kcal/mol   Ea = 54.3 ± 0.4 kcal/mol
→ O=C(O)[C@@H]1CC=CC[C@@H]1O: energy change -14.0 ± 0.4 kcal/mol   Ea = 65.8 ± 0.4 kcal/mol
→ C1C[C@@H]2C[C@H](C1)O2.O=C=O: energy change -4.1 ± 0.4 kcal/mol   Ea = 79.5 ± 0.4 kcal/mol
→ O.O=C=C1CC[C@H]2C[C@@H]1O2: energy change 38.2 ± 0.4 kcal/mol   Ea = 82.0 ± 0.4 kcal/mol
→ O=C(O)[C@@H]1CC[C@H]2[CH-][C@@H]1[OH+]2: energy change 84.4 ± 0.4 kcal/mol   Ea = 87.5 ± 0.4 kcal/mol

---

C#CC1(PO)CCOC1=O
→ C=C=C1CCOC1=O.O=P: energy change 26.6 ± 0.7 kcal/mol   Ea = 31.3 ± 0.8 kcal/mol
→ C#C[C@@]12CCO[C@]1(O)P2O: energy change 25.7 ± 0.7 kcal/mol   Ea = 55.8 ± 0.8 kcal/mol

---

BCC(=O)C1CC1=C
→ C=CCC1BCC1=O: energy change -17.4 ± 0.6 kcal/mol   Ea = 39.6 ± 0.6 kcal/mol
→ B/C=C(\O)C1CC1=C: energy change -0.7 ± 0.6 kcal/mol   Ea = 43.6 ± 0.6 kcal/mol
→ BC/C(O)=C/CC#C: energy change 7.5 ± 0.6 kcal/mol   Ea = 51.0 ± 0.6 kcal/mol
→ BC/C(O)=C1/CC1=C: energy change 18.2 ± 0.6 kcal/mol   Ea = 68.4 ± 0.6 kcal/mol

---

CC(C(=O)O)C1(C)CNC1
→ C[C@@H]1C(=O)NC[C@@]1(C)CO: energy change -20.5 ± 0.7 kcal/mol   Ea = 83.8 ± 0.8 kcal/mol

---

C=C(C)[SiH](OCBr)/C(C)=N/C
→ C=C(C)/[Si](OCBr)=C(\C)NC: energy change 22.3 ± 0.8 kcal/mol   Ea = 49.0 ± 0.8 kcal/mol
→ C/N=C(\C)[Si@@H]1O[C@H](Br)C[C@H]1C: energy change -18.5 ± 0.8 kcal/mol   Ea = 97.1 ± 0.8 kcal/mol

---

CC[SiH](C)O/C(Br)=C(/C)O
→ CC[Si]1(C)OC(C)=C(Br)O1.[H][H]: energy change -11.6 ± 0.7 kcal/mol   Ea = 41.1 ± 0.7 kcal/mol
→ CC.CC1=C(Br)O[SiH](C)O1: energy change -14.2 ± 0.7 kcal/mol   Ea = 49.8 ± 0.7 kcal/mol
→ C.CC[SiH]1OC(C)=C(Br)O1: energy change -14.1 ± 0.7 kcal/mol   Ea = 50.3 ± 0.7 kcal/mol
→ C=[SiH]CC.CC(O)C(=O)Br: energy change 62.8 ± 0.7 kcal/mol   Ea = 67.3 ± 0.7 kcal/mol
→ C=C=C(Br)O[SiH](C)CC.O: energy change 35.2 ± 0.7 kcal/mol   Ea = 86.8 ± 0.7 kcal/mol
→ C.CC[SiH](C)OC(Br)=C=O: energy change 31.5 ± 0.7 kcal/mol   Ea = 98.8 ± 0.7 kcal/mol

---

NC1=CC(=C=O)C(=O)PC1
→ NC12CC(=C=O)C(=O)P1C2: energy change 2.3 ± 0.7 kcal/mol   Ea = 47.5 ± 0.7 kcal/mol
→ NC1=CC(=C=O)C(O)=PC1: energy change 6.7 ± 0.7 kcal/mol   Ea = 49.5 ± 0.7 kcal/mol
→ N=C1CPC(=O)C(=C=O)C1: energy change 2.5 ± 0.7 kcal/mol   Ea = 64.2 ± 0.7 kcal/mol
→ NC1=CPC(=O)[C@@H]2C(=O)[C@@H]12: energy change 45.9 ± 0.7 kcal/mol   Ea = 66.8 ± 0.7 kcal/mol
→ NC1(C=C=C=O)CP1C=O: energy change 44.8 ± 0.7 kcal/mol   Ea = 68.2 ± 2.1 kcal/mol

---

COc1ccc(CC[Se](C)=O)cc1
→ C=Cc1ccc(OC)cc1.C[Se]O: energy change 1.6 ± 0.9 kcal/mol   Ea = 27.4 ± 0.9 kcal/mol

---

CC1(C)CCCC1/C=N\N
→ CCCC(C)(C)/C=C/N=N: energy change 16.9 ± 0.7 kcal/mol   Ea = 64.5 ± 0.7 kcal/mol
→ C#[N+][NH-].CC1(C)CCCC1: energy change 47.0 ± 0.7 kcal/mol   Ea = 90.0 ± 0.7 kcal/mol
→ CC(C)=CCC/C=C/NN: energy change 25.2 ± 0.7 kcal/mol   Ea = 94.2 ± 0.7 kcal/mol

---

C/N=C\CSOC#CPC
→ C/N=C\C=S.CPC=C=O: energy change -28.4 ± 0.7 kcal/mol   Ea = 17.4 ± 0.7 kcal/mol
→ C/N=C\CSOC=C=PC: energy change -10.8 ± 0.7 kcal/mol   Ea = 57.7 ± 0.7 kcal/mol
→ C=CN=C.CPC#COS: energy change 24.7 ± 0.7 kcal/mol   Ea = 62.0 ± 0.8 kcal/mol

---

COC/[NH+]=C(/C)CO
→ C.C/C(CO)=[NH+]/C=O: energy change 4.0 ± 0.6 kcal/mol   Ea = 88.4 ± 0.7 kcal/mol

---

C=C=CC(=O)/C=C\N
→ C=C=C/C(O)=C/C=N: energy change 7.7 ± 0.6 kcal/mol   Ea = 10.1 ± 0.6 kcal/mol